Calculated reactions, lowest barriers found (electronic energies, gas phase; products apart; closed-shell steps only; ±0.6 kcal/mol)

Start: CC1(CF)CCCN1
1. CC1(CF)C[CH-]C[NH2+]1; activation energy 75.9 kcal/mol; ΔE = 69.7 kcal/mol  (hydrogen shift)
2. CC1=NCCC1.CF; activation energy 80.9 kcal/mol; ΔE = 14.3 kcal/mol  (loss of fluoromethane)
3. CC1([CH-]F)CCC[NH2+]1; activation energy 81.3 kcal/mol; ΔE = 68.5 kcal/mol  ([1,3] hydrogen shift)
4. C=NC(C)(CC)CF; activation energy 107.6 kcal/mol; ΔE = 14.9 kcal/mol
5. CCC/N=C(/C)CF; activation energy 107.8 kcal/mol; ΔE = 12.7 kcal/mol
6. C[C@@H]1CCCN[C@H]1F; activation energy 122.7 kcal/mol; ΔE = -7.8 kcal/mol